Loss of hydrogen bromide: 6 computed examples (gas phase, no zero-point energy; reactants and products apart; closed-shell steps only)

(barrier, reaction energy; kcal/mol)
CSCCSC.OC1(Br)CS1 | Br.CSCCSC.O=C1CS1 | 21.6 ± 0.8 | 8.7 ± 0.8
O=C1O[C@@H](Br)O[C@H]1S | Br.O=COC(=O)C=S | 32.5 ± 0.6 | 17.5 ± 0.6
CC[C@@H](Br)[C@](N)(O)Br | Br.C/C=C/C(N)(O)Br | 48.0 ± 0.6 | 19.4 ± 0.6
C=C1CCCC1(Br)C#N | Br.C=C1CCC=C1C#N | 48.1 ± 2.1 | 10.4 ± 0.7
C[C@@H]1CC(=O)C[C@H]1Br | Br.CC1C=CC(=O)C1 | 51.3 ± 0.6 | 16.9 ± 0.6
CO[C@@]1(C)CO[C@@]1(C)[C@@H](C)Br | Br.C=C[C@]1(C)OC[C@]1(C)OC | 57.9 ± 0.8 | 22.6 ± 0.8